Computed barriers and reaction energies (gas phase, no zero-point energy; products apart; machine-learned potential, ±2 kJ/mol)

BO/C=N/SC([NH2:1])=[O:2]>>BO/C=N/SC(=[NH:1])[OH:2]
broken N1–H3; formed O2–H3
energy change 62 kJ/mol, barrier 204 kJ/mol

BO/C=N/[S:1][C:2](=O)[NH2:3]>>BO/C=N/[SH:1].O=[C:2]=[NH:3]
broken S1–C2, N3–H4; formed S1–H4
energy change 67 kJ/mol, barrier 211 kJ/mol